Addition, calculated (electronic energies, gas phase; relative to separate molecules; closed-shell steps only)

barrier, reaction energy in kJ/mol
- C=C1SCSS1.PCC(P)=S → CC1(S/C(P)=C\P)SCSS1: 133 ± 3, -78 ± 3
- BO.O=C1C=CC(=O)C=C1 → O=C1C=CC(OBO)C=C1: 61 ± 3, -200 ± 3
- N=C1CCOS1.SC[C@@H]1C[C@@H]1Br → N[C@@]1(SC[C@@H]2C[C@@H]2Br)CCOS1: 135 ± 4, -50 ± 4
- CN.O=C1C=CC(=O)C(Cl)=C1 → CNC1(Cl)C=C(O)C=CC1=O: 236 ± 4, -56 ± 3
- C=C(F)C=O.NC(F)Cl → C[C@@](F)(C=O)N[C@H](F)Cl: 262 ± 3, -86 ± 3
- C=CO.O=C1C=CC(=O)C(CO)=C1 → O=CC[C@@H]1C(=O)C=CC(=O)[C@H]1CO: 102 ± 2, -110 ± 2
- O=C1C=CC(=O)C(Cl)=C1.[SiH4] → O=C1C=CC(O[SiH3])=C(Cl)C1: 239 ± 3, -169 ± 3
- C1=CCC=C1.O=C1C=CC(=O)C(C(F)(F)F)=C1 → O=C1CC(C2C=CC=C2)C(=O)C=C1C(F)(F)F: 112 ± 5, -86 ± 5
- CNC(=S)CCl.N#C[S+]1[BH2-]C1 → CN(C(=N)[S+]1[BH2-]C1)C(=S)CCl: 253 ± 3, -9 ± 3
- CP(C)C1=CC(=O)C=CC1=O.[SiH4] → CP(C)C1=CC(=O)CC=C1O[SiH3]: 252 ± 4, -169 ± 4